Calculated reactions, lowest barriers found (electronic energies, gas phase)

# C=C1/C(=C(\C)N)C2CN12
→ C=C1[N-]CC=C1C(C)=[NH2+]: ΔE 0 ± 2 kcal/mol, barrier 16 ± 2 kcal/mol
→ C=C1C(C(C)=N)=CN1C: ΔE -7 ± 1 kcal/mol, barrier 69 ± 1 kcal/mol